Computed reactions and barriers (electronic energies, gas phase; relative to separate molecules; products apart, ions in contact; from a machine-learned potential)

C=[C:1]=C(N)C(F)=[CH2:2]>>C=[C:1]1C(N)=C(F)[CH2:2]1
formed C1-C2
energy change -31 ± 2 kJ/mol; barrier 140 ± 2 kJ/mol

NC(=C=[CH2:1])C(F)=[CH2:2]>>N/C(C#[CH:1])=C(\F)[CH3:2]
broken C1-H3; formed C2-H3
energy change -13 ± 2 kJ/mol; barrier 197 ± 2 kJ/mol

C=C(F)C(=[C:1]=C)[NH2:2]>>C=C(F)C([CH:1]=C)=[NH:2]
broken N2-H3; formed C1-H3
energy change -61 ± 2 kJ/mol; barrier 233 ± 2 kJ/mol

C=C=C(N)[C:1](=[CH2:2])[F:3]>>C=C=C(N)[C:1]#[CH:2].[FH:3]
broken C1-F3, C2-H4; formed F3-H4
energy change 120 ± 2 kJ/mol; barrier 306 ± 2 kJ/mol

C(=[O:3])[OH:4].S=[C:1]=[S:2]>>S=[C:1]([SH:2])[O:3]C=[O:4]
broken O4-H5; formed C1-O3, S2-H5
energy change 70 ± 2 kJ/mol; barrier 146 ± 2 kJ/mol

O[CH:4]=[O:3].S=[C:2]=[S:1]>>O[CH:4]1[S:1][C:2](=S)[O:3]1
formed S1-C4, C2-O3
energy change 93 ± 2 kJ/mol; barrier 200 ± 2 kJ/mol

O=[CH:3][OH:4].S=[C:1]=[S:2]>>O=[CH:3][S:2][C:1](=S)[OH:4]
broken C3-O4; formed C1-O4, S2-C3
energy change 52 ± 2 kJ/mol; barrier 239 ± 2 kJ/mol

O[CH:4]=[O:3].S=[C:2]=[S:1]>>O[CH:4]1[C:2](=S)[S:1][O:3]1
formed S1-O3, C2-C4
energy change 182 ± 2 kJ/mol; barrier 364 ± 9 kJ/mol

CC(C)C(C=[NH:2])=[CH2:1]>>CC(C)C1=C[NH:2][CH2:1]1
formed C1-N2
energy change 89 ± 2 kJ/mol; barrier 219 ± 2 kJ/mol

C=[C:1](C(C)C)[CH:2]=[NH:3]>>C=[CH:1]C(C)C.[CH:2]#[N:3]
broken C1-C2, N3-H4; formed C1-H4
energy change 58 ± 2 kJ/mol; barrier 438 ± 9 kJ/mol

CN[C@@H:1]([C@H](C)C=O)[Br:2]>>C/[NH+]=[CH:1]/C(C)C=O.[Br-:2]
broken C1-Br2
energy change 20 ± 3 kJ/mol; barrier 65 ± 2 kJ/mol

CN[C@H:1](Br)[C@H:2](C)[CH:3]=O>>CN/[C:1](Br)=[CH:2]\C.O=[CH2:3]
broken C1-H4, C2-C3; formed C3-H4
energy change 140 ± 2 kJ/mol; barrier 302 ± 2 kJ/mol

CN[C@H](Br)[C@H:1](C)C=[O:2]>>CNC(Br)/[C:1](C)=C/[OH:2]
broken C1-H3; formed O2-H3
energy change 33 ± 2 kJ/mol; barrier 304 ± 2 kJ/mol

CN[C@H](Br)[C@H:1]([CH3:2])[CH:3]=O>>CNC(Br)[CH:1]=[CH2:2].O=[CH2:3]
broken C1-C3, C2-H4; formed C3-H4
energy change 135 ± 2 kJ/mol; barrier 331 ± 2 kJ/mol